Calculated reactions (gas phase, no zero-point energy; relative to separate molecules; closed-shell steps only)

Reactant: CCB[C@@H](Cl)[C@H](C)Cl
Product: C/C=C/Cl.CCBCl
Barrier: 19.8 ± 0.6 kcal/mol

Reactant: CCB[C@@H](Cl)[C@H](C)Cl
Product: CC[C@@H](BCl)[C@H](C)Cl
Barrier: 34.1 ± 0.6 kcal/mol

Reactant: CCB[C@@H](Cl)[C@H](C)Cl
Product: CCB/C=C(/C)Cl.Cl
Barrier: 60.0 ± 0.6 kcal/mol

Reactant: CCB[C@@H](Cl)[C@H](C)Cl
Product: C=CC(Cl)BCC.Cl
Barrier: 64.1 ± 0.6 kcal/mol

* * *

Reactant: CCC(Cl)(/C=C\Br)CC
Product: C/C=C(\C=C/Br)CC.Cl
Barrier: 48.9 ± 0.6 kcal/mol

Reactant: CCC(Cl)(/C=C\Br)CC
Product: C/C=C(/C=C\Br)CC.Cl
Barrier: 49.3 ± 0.6 kcal/mol

Reactant: CCC(Cl)(/C=C\Br)CC
Product: CCC(=C=CBr)CC.Cl
Barrier: 55.8 ± 0.6 kcal/mol

Reactant: CCC(Cl)(/C=C\Br)CC
Product: C=C.CC/C(Cl)=C\CBr
Barrier: 61.7 ± 0.6 kcal/mol

Reactant: CCC(Cl)(/C=C\Br)CC
Product: C=C.CC/C(Cl)=C/CBr
Barrier: 64.5 ± 0.6 kcal/mol

* * *

Reactant: C=C1CCC(O)(Cl)P1C
Product: C=C1CCC(=O)P1C.Cl
Barrier: 31.9 ± 0.6 kcal/mol

Reactant: C=C1CCC(O)(Cl)P1C
Product: C=C1CCC(=O)[PH]1(C)Cl
Barrier: 53.3 ± 0.6 kcal/mol

Reactant: C=C1CCC(O)(Cl)P1C
Product: C=C1C[C@@H](Cl)[C@@H](O)P1C
Barrier: 63.1 ± 0.7 kcal/mol

Reactant: C=C1CCC(O)(Cl)P1C
Product: C=C(CCC(=O)Cl)PC
Barrier: 77.5 ± 0.6 kcal/mol

* * *

Reactant: C=C(O)C1=C(C)OC1
Product: C=C(O)C(=C)C(C)=O
Barrier: 28.2 ± 0.3 kcal/mol

Reactant: C=C(O)C1=C(C)OC1
Product: C=C1OC/C1=C(/C)O
Barrier: 41.2 ± 0.3 kcal/mol

Reactant: C=C(O)C1=C(C)OC1
Product: CC(=O)C1=C(C)OC1
Barrier: 52.9 ± 0.3 kcal/mol

Reactant: C=C(O)C1=C(C)OC1
Product: CC12CC(O)=C1CO2
Barrier: 56.7 ± 0.3 kcal/mol

Reactant: C=C(O)C1=C(C)OC1
Product: C=C=C(CO)C(=C)O
Barrier: 85.2 ± 0.3 kcal/mol

* * *

Reactant: CC1=C(C)C(Cl)=CC1
Product: CC1=C(Cl)C=CC1C
Barrier: 31.2 ± 0.6 kcal/mol

Reactant: CC1=C(C)C(Cl)=CC1
Product: CC1=CCC(Cl)=C1C
Barrier: 32.6 ± 0.6 kcal/mol

Reactant: CC1=C(C)C(Cl)=CC1
Product: C=C1CCC(Cl)=C1C
Barrier: 77.0 ± 0.6 kcal/mol

* * *

Reactant: CC1(C)C[C@@](C)(N)[C@]1(S)Cl
Product: CC(N)CC(C)(C)C(=S)Cl
Barrier: 58.5 ± 0.7 kcal/mol

Reactant: CC1(C)C[C@@](C)(N)[C@]1(S)Cl
Product: CC(C)CC(C)(N)C(=S)Cl
Barrier: 65.0 ± 0.7 kcal/mol

Reactant: CC1(C)C[C@@](C)(N)[C@]1(S)Cl
Product: CC(=N)C(S)(Cl)C(C)(C)C
Barrier: 90.4 ± 0.7 kcal/mol

* * *

Reactant: C=NO/C(F)=C(\C)CC
Product: C=NC(C)(CC)C(=O)F
Barrier: 17.1 ± 2.1 kcal/mol

Reactant: C=NO/C(F)=C(\C)CC
Product: C=C(CC)C1(F)ON1C
Barrier: 46.1 ± 0.6 kcal/mol

* * *

Reactant: C/C(CN)=N\O.C=C1COOC1
Product: CC(CN)(CC1COOC1)N=O
Barrier: 40.9 ± 0.8 kcal/mol

Reactant: C/C(CN)=N\O.C=C1COOC1
Product: C/C(=C\N)N(O)CC1COOC1
Barrier: 45.0 ± 0.9 kcal/mol